Isomers by computed energy, kJ/mol (electronic energies, gas phase; best shapes found; from a machine-learned potential, ±2 kJ/mol)

COCCOP(=O)(O)OC < COP1(O)(OC)OCCO1 < COCC[OH+]P(=O)([O-])OC < COCCOP(=O)([O-])[OH+]C < COCCOP1(O)(O)CO1
0, 48, 106, 123, 179

CO[C@@]1(CN)S[C@]1(C)N < COC(S)(CN)C(C)=N < C=C(N)C(S)(CN)OC
0, 9, 34

CC1=C(C=N)CCO1 < C=C/C(=C\N)C(C)=O < C/C=C(/C=N)C(C)=O < N=C[C@@]12CCO[C@@H]1C2 < CC12NC=C1CCO2
0, 6, 10, 88, 150

C/C=N/C(C)(F)Cl < CC/N=C(\F)CCl < CC/N=C(/F)CCl < CC/N=C/C(F)Cl < CCN1CC1(F)Cl
0, 12, 25, 45, 109